Calculated reactions, lowest barriers found (gas phase, electronic energies; relative to separate molecules; products apart, ions in contact; closed-shell steps only; from a machine-learned potential)

**CO/C(Br)=N\C#N**
* CN=C=NC(=O)Br, activation energy 243 ± 2 kJ/mol, energy change -51 ± 2 kJ/mol
* C=O.N#C/N=C\Br, activation energy 362 ± 9 kJ/mol, energy change +79 ± 2 kJ/mol

---

**C[C@@H](Br)[C@H]1CCS1**
* Br.C=CC1CCS1, activation energy 233 ± 2 kJ/mol, energy change +98 ± 2 kJ/mol
* Br.C/C=C1\CCS1, activation energy 234 ± 2 kJ/mol, energy change +84 ± 2 kJ/mol
* C/C(Br)=C\CCS, activation energy 240 ± 9 kJ/mol, energy change +14 ± 2 kJ/mol
* C=C.CC(Br)C=S, activation energy 255 ± 9 kJ/mol, energy change +122 ± 2 kJ/mol
* C[C@@H]1CCS[C@H]1Br, activation energy 263 ± 2 kJ/mol, energy change -61 ± 2 kJ/mol

---

**CC/C=C(\O)C(C)(C)C**
* CCCC(=O)C(C)(C)C, activation energy 254 ± 2 kJ/mol, energy change -45 ± 2 kJ/mol
* C.C=CC(=O)C(C)(C)C, activation energy 268 ± 2 kJ/mol, energy change +43 ± 2 kJ/mol
* CC(C)C.CCC=C=O, activation energy 401 ± 2 kJ/mol, energy change +79 ± 2 kJ/mol

---

**FC1(F)CNOC1S**
* ONCC(F)(F)C=S, activation energy 176 ± 2 kJ/mol, energy change +52 ± 2 kJ/mol
* F[C@@H]1ONC[C@@]1(F)S, activation energy 302 ± 2 kJ/mol, energy change +10 ± 2 kJ/mol
* F.FC1=CNOC1S, activation energy 306 ± 2 kJ/mol, energy change +104 ± 2 kJ/mol
* O=NCC(F)(F)[CH-][SH2+], activation energy 374 ± 2 kJ/mol, energy change +294 ± 2 kJ/mol

---

**CC/C(C)=N/C(=O)SN**
* C=C(CC)/N=C(\O)SN, activation energy 149 ± 3 kJ/mol, energy change +70 ± 3 kJ/mol
* C/C=C(\C)NC(=O)SN, activation energy 278 ± 3 kJ/mol, energy change -2 ± 3 kJ/mol
* CCC1COC(SN)=N1, activation energy 326 ± 3 kJ/mol, energy change +36 ± 3 kJ/mol

---

**C=CN/C=C\O.O=CC1C=C1O**
* C=CN/C=C\O.O=C=CCC=O, activation energy 68 ± 4 kJ/mol, energy change -160 ± 4 kJ/mol
* CC(N/C=C\O)O/C=C/C=C=O, activation energy 71 ± 4 kJ/mol, energy change -207 ± 4 kJ/mol
* C=C/N=C/[C@@H](O)OC[C@@H]1C=C1O, activation energy 184 ± 4 kJ/mol, energy change -59 ± 4 kJ/mol

---

**NC(=S)/N=C/P.NC1CC2=C1C2**
* NC(=S)N(C=P)[C@@]12C[C@H](N)[C@@H]1C2, activation energy 12 ± 4 kJ/mol, energy change -376 ± 4 kJ/mol
* N/C(S)=N/[C@@H](P)[C@H]1C2=C(C2)[C@@H]1N, activation energy 164 ± 4 kJ/mol, energy change -63 ± 4 kJ/mol

---

**CO[C@@]1(C)C[C@H](O)CS1**
* C=C(CC(O)CS)OC, activation energy 233 ± 3 kJ/mol, energy change +60 ± 3 kJ/mol
* COC1(C)C=CCS1.O, activation energy 283 ± 3 kJ/mol, energy change +47 ± 3 kJ/mol
* CC1=CC(O)CS1.CO, activation energy 286 ± 3 kJ/mol, energy change +61 ± 3 kJ/mol
* COC1(C)CC=CS1.O, activation energy 303 ± 3 kJ/mol, energy change +46 ± 3 kJ/mol
* COCC(O)CC(C)=S, activation energy 352 ± 3 kJ/mol, energy change +63 ± 3 kJ/mol
* COC(C)(CC=O)SC, activation energy 375 ± 3 kJ/mol, energy change +54 ± 3 kJ/mol
* COC(C)(C)SCC=O, activation energy 390 ± 3 kJ/mol, energy change +40 ± 3 kJ/mol

---

**C=C(S)C(O)Br.N/C=C/C=N/O**
* NC[C@@H](/C=N/O)CC(=S)[C@H](O)Br, activation energy 125 ± 4 kJ/mol, energy change -74 ± 4 kJ/mol

---

**C=CNN=C.S=C1CC12CO2**
* C=NN[C@@H]1C[C@@]2(C[C@]23CO3)S1, activation energy 49 ± 3 kJ/mol, energy change -144 ± 3 kJ/mol
* C=N/N=C\CS[C@@H]1C[C@]12CO2, activation energy 83 ± 3 kJ/mol, energy change -156 ± 3 kJ/mol
* C=CN=[N+]=C.[S-][C@@H]1C[C@]12CO2, activation energy 143 ± 9 kJ/mol, energy change +82 ± 9 kJ/mol

---

**C=CC(O)C(=N)N(C)C**
* C/C=C/O.CN(C)C#N, activation energy 222 ± 3 kJ/mol, energy change +61 ± 3 kJ/mol
* CC(C=O)C(=N)N(C)C, activation energy 290 ± 3 kJ/mol, energy change -42 ± 3 kJ/mol
* C[C@@H]1O[C@H]1C(=N)N(C)C, activation energy 291 ± 3 kJ/mol, energy change +27 ± 3 kJ/mol
* C[C@@H]1N=C(N(C)C)[C@H]1O, activation energy 362 ± 3 kJ/mol, energy change +15 ± 3 kJ/mol
* C[C@@H]1CN(C)C(=N)[C@H]1O, activation energy 372 ± 3 kJ/mol, energy change -102 ± 3 kJ/mol

---

**F[C@@H]1C[C@@H]1CCCl**
* C=C[C@H]1C[C@H]1F.Cl, activation energy 261 ± 2 kJ/mol, energy change +79 ± 2 kJ/mol
* FC/C=C\CCCl, activation energy 282 ± 9 kJ/mol, energy change -25 ± 2 kJ/mol
* CC(F)/C=C/CCl, activation energy 294 ± 2 kJ/mol, energy change -44 ± 2 kJ/mol
* C=C(F)CCCCl, activation energy 296 ± 2 kJ/mol, energy change -48 ± 2 kJ/mol
* C=C(CF)CCCl, activation energy 314 ± 2 kJ/mol, energy change -31 ± 2 kJ/mol
* ClCCC1C=C1.F, activation energy 335 ± 2 kJ/mol, energy change +155 ± 2 kJ/mol